Computed reactions, easiest found (gas phase, no zero-point energy; relative to separate molecules; closed-shell steps only)

From C=COCCC.NCN=C=O
→ CCCOC(C)NCN=C=O: ΔE -0.92 ± 0.03 eV; barrier 2.42 ± 0.03 eV  (addition)
→ CCCO/C(CC=O)=N/CN: ΔE -0.39 ± 0.03 eV; barrier 3.08 ± 0.03 eV

* * *

From CN1C(=S)C2=CCC1O2
→ C=Cc1oc[n+](C)c1[S-]: ΔE -2.04 ± 0.03 eV; barrier 0.66 ± 0.03 eV  (ring opening)
→ CN1C2=C3O[C@@H]1C[C@H]3S2: ΔE 0.74 ± 0.03 eV; barrier 1.22 ± 0.03 eV  (ring closure (ring of 4))
→ C[N+]1=CC[C@@H]2C(=O)[C@@]21[S-]: ΔE -0.30 ± 0.03 eV; barrier 1.44 ± 0.03 eV
→ C=[N+]1C([S-])=C2CCC1O2: ΔE 0.17 ± 0.09 eV; barrier 1.89 ± 0.03 eV  ([1,5] hydrogen shift)
→ CN1C(=S)[C@@]23C[C@@H]2[C@@H]1O3: ΔE 0.80 ± 0.03 eV; barrier 2.41 ± 0.09 eV
→ CNC1C=CC(=C=S)O1: ΔE -1.08 ± 0.03 eV; barrier 2.53 ± 0.03 eV
→ CN1C(S)=C2C=CC1O2: ΔE 0.76 ± 0.03 eV; barrier 2.73 ± 0.03 eV  ([1,5] hydrogen shift)